Computed activation energies (gas phase, electronic energies)

# NNC1=CC=CC1

| product | barrier (kJ/mol) | kind |
|---|---|---|
| NNC1=CCC=C1 | 143 ± 2 | [1,5] hydrogen shift |
| NNC1C=CC=C1 | 147 ± 2 | [1,5] hydrogen shift |
| NN=C1CC=CC1 | 279 ± 2 | [1,3] hydrogen shift |
| N/N=C1\C=CCC1 | 321 ± 2 | [1,5] hydrogen shift |
| N/N=C1/C=CCC1 | 350 ± 2 | [1,5] hydrogen shift |


# CN1CCC1(N)CF

| product | barrier (kJ/mol) | kind |
|---|---|---|
| CNCCC(=N)CF | 222 ± 2 |  |
| C/N=C(\N)CF.C=C | 277 ± 9 | retro-[2+2] cycloaddition |
| CN1CC=C1CF.N | 322 ± 2 | loss of ammonia |
| CF.CN1CCC1=N | 325 ± 2 | loss of fluoromethane |